Computed activation energies (electronic energies, gas phase; ±3 kJ/mol)

O=C=C=NCC12[BH2-][S+]1CC2

| product | barrier (kJ/mol) | kind |
|---|---|---|
| [O+]#CC1=NCC2([BH2-]1)CCS2 | 57 | [1,5] shift of a group |
| O=C=C=NCC1BSCC1 | 128 |  |
| C=[S+][BH2-]C(=C)CN=C=C=O | 236 |  |